Addition, calculated (gas phase, no zero-point energy; relative to separate molecules; closed-shell steps only; ±3 kJ/mol)

reaction energy in kJ/mol
NN.O=C(O)CCS(=O)(=O)Cl → NNS(=O)(O)(Cl)CCC(=O)O: +148
C#CCCS(=O)(=O)Cl.O → C=C(O)CCS(=O)(=O)Cl: -133
BO.N#CCS(=O)(=O)Cl → N#CC[SH](=O)(Cl)OBO: +35
C#CCS(=O)(=O)Cl.C=CC(=C)C → C=CC(=C)CC(=C)CS(=O)(=O)Cl: -169
C=C/C=C/OC.CC(=O)CS(=O)(=O)Cl → COC/C=C\CC(C(C)=O)S(=O)(=O)Cl: -67
F.O=S(=O)(Cl)COc1ccccc1 → O=S(=O)(Cl)COC1=CC(F)CC=C1: +81
CNC.O=S(=O)(Cl)CC(F)(F)F → CN(C)S(=O)(O)(Cl)CC(F)(F)F: +171
CC#CP(C)C.O/N=C(\SN=S)N1SS1 → C=C=C(SNS/C(=N\O)N1SS1)P(C)C: -90
O=CO.O=S(=O)(Cl)CC1CC1 → O=S(Cl)(=CC1CC1)OC(O)O: +195
N#CCS(=O)(=O)Cl.NN → N#CCS(=O)(O)(Cl)NN: +89